Easiest reactions found, calculated (gas phase, no zero-point energy; reactants and products apart; closed-shell steps only)

**C#C[C@H]1N[C@H]1C=C**

| product | barrier (kcal/mol) | reaction energy (kcal/mol) | kind |
|---|---|---|---|
| C1=CCC=CNC=1 | 25.9 ± 0.5 | -20.2 ± 0.5 | [3,3] sigmatropic shift |
| C#C/C=[NH+]\[CH-]C=C | 33.8 ± 2.1 | 5.3 ± 0.5 | ring opening |
| C=C=CNC=C=C | 56.3 ± 0.5 | 4.7 ± 0.5 |  |
| C=CC1C2[C-]=C[NH+]21 | 67.8 ± 0.5 | 66.9 ± 0.5 | ring closure (ring of 4) |
| C#C[C@H]1[NH2+][C@H]1[C-]=C | 75.3 ± 0.5 | 71.7 ± 0.5 | [1,3] hydrogen shift |

**CO/C(CCO)=N/CS**

| product | barrier (kcal/mol) | reaction energy (kcal/mol) | kind |
|---|---|---|---|
| CO/C(CCO)=[NH+]/C[S-] | 35.6 ± 0.6 | 26.1 ± 0.6 | [1,3] hydrogen shift |
| C=N/C(=C/CO)OC.S | 55.6 ± 0.6 | 33.6 ± 0.6 | loss of hydrogen sulfide |
| C=C/C(=N\CS)OC.O | 71.2 ± 0.6 | 13.3 ± 0.6 | loss of water |
| C=O.CO/C(C)=N/CS | 95.0 ± 0.6 | 19.1 ± 0.6 | loss of formaldehyde |

**C#CCC/N=C(/CBr)OC**

| product | barrier (kcal/mol) | reaction energy (kcal/mol) | kind |
|---|---|---|---|
| C=C=CC(CBr)(N=C)OC | 40.0 ± 0.7 | 8.6 ± 0.7 | [3,3] sigmatropic shift |
| Br.C#CC/C=N\C(=C)OC | 62.3 ± 0.8 | 23.6 ± 0.8 | loss of hydrogen bromide |
| C.C#CC/C=N/C(=O)CBr | 68.0 ± 0.8 | -1.4 ± 0.7 | loss of methane |
| COC1(CBr)C=C2CCN21 | 79.4 ± 0.7 | 30.1 ± 0.7 |  |

**CC(C)C(=O)S.CC(F)(S)CS**

| product | barrier (kcal/mol) | reaction energy (kcal/mol) | kind |
|---|---|---|---|
| CC(C)[C@](O)(S)SC[C@@](C)(F)S | 37.0 ± 0.8 | -3.4 ± 0.8 | addition |
| CC(C)[C@](O)(S)S[C@@](C)(F)CS | 42.7 ± 0.8 | -0.7 ± 0.8 | addition |
| CC(C)[C@H](S)OSC[C@@](C)(F)S | 95.1 ± 0.8 | 13.4 ± 0.8 | addition |

**COC(=O)C/N=C(/CC#N)OC**

| product | barrier (kcal/mol) | reaction energy (kcal/mol) | kind |
|---|---|---|---|
| C.COC(=O)/C=N\C(=O)CC#N | 69.2 ± 0.9 | 0.7 ± 0.8 | loss of methane |
| C.COC(=O)/C=N/C(=O)CC#N | 71.1 ± 0.9 | 4.1 ± 0.8 | loss of methane |
| CO.CO/C(CC#N)=N\C=C=O | 75.1 ± 0.8 | 42.6 ± 0.8 | loss of methanol |
| COCC#N.[C-]#[N+]CC(=O)OC | 119.6 ± 0.8 | 38.0 ± 0.8 |  |

**C#CCC/N=C(\C)OC**

| product | barrier (kcal/mol) | reaction energy (kcal/mol) | kind |
|---|---|---|---|
| C=C=CC(C)(N=C)OC | 42.2 ± 0.6 | 14.4 ± 0.6 | [3,3] sigmatropic shift |
| C=NC(C)(OC)C1=CC1 | 79.4 ± 0.6 | 34.3 ± 0.6 |  |

**CO/C(C)=N/CC(F)F**

| product | barrier (kcal/mol) | reaction energy (kcal/mol) | kind |
|---|---|---|---|
| CO/C(C)=N/C=C/F.F | 68.5 ± 0.6 | 19.2 ± 0.6 | loss of hydrogen fluoride |
| CO/C(C)=N\C(F)CF | 87.9 ± 0.6 | 9.2 ± 0.6 |  |
| C=C=NCC(F)F.CO | 89.1 ± 0.7 | 39.2 ± 0.6 | loss of methanol |
| C=NC(=C)OC.FCF | 89.2 ± 0.6 | 38.0 ± 0.6 |  |

**O=C1NSCO1.SCCCBr**

| product | barrier (kcal/mol) | reaction energy (kcal/mol) | kind |
|---|---|---|---|
| NSCOC(=O)SCCCBr | 34.2 ± 0.8 | -13.2 ± 0.8 |  |
| OC1(SCCCBr)NSCO1 | 38.4 ± 0.8 | 3.0 ± 0.8 | addition |
| O[C@]1([C@@H](Br)CCS)NSCO1 | 73.8 ± 0.8 | -2.6 ± 0.8 | addition |

**CC(C)=C=C1C=CC1**

| product | barrier (kcal/mol) | reaction energy (kcal/mol) | kind |
|---|---|---|---|
| C=CC=C=C=C(C)C | 34.2 ± 0.3 | -5.1 ± 0.3 | ring opening |
| C=CCC#CC(=C)C | 72.7 ± 2.0 | -7.6 ± 0.3 |  |
| CC(C)=CC1=CC=C1 | 78.7 ± 0.3 | 18.8 ± 0.3 | [1,3] hydrogen shift |
| CC(C)=C1[C@@H]2C=C[C@H]12 | 79.9 ± 2.0 | 16.2 ± 0.3 |  |
| CC1=C(C2=CCC2)C1 | 83.7 ± 0.3 | 13.9 ± 0.3 |  |

**C[C@H](S)[C@](C)(O)/C=C/N**

| product | barrier (kcal/mol) | reaction energy (kcal/mol) | kind |
|---|---|---|---|
| C=CN.CC(=O)C(C)S | 64.5 ± 0.6 | 12.4 ± 0.6 |  |
| C=CC(C)(O)/C=C/N.S | 64.8 ± 0.7 | 25.1 ± 0.6 | loss of hydrogen sulfide |
| C/C(O)=C\CN.C=CS | 65.7 ± 0.6 | 30.8 ± 0.6 |  |
| C[C@@H]1S[C@H](CN)[C@@]1(C)O | 65.9 ± 2.1 | 0.5 ± 0.6 |  |
| CC(O)/C=C/N.CC=S | 71.8 ± 0.6 | 25.8 ± 0.6 |  |
| C=C(/C=C/N)C(C)S.O | 72.4 ± 0.6 | 14.6 ± 0.6 | loss of water |

**C/C=C(/OC)C(N)O**

| product | barrier (kcal/mol) | reaction energy (kcal/mol) | kind |
|---|---|---|---|
| C/C=C(\C=O)OC.N | 42.1 ± 0.6 | 11.5 ± 0.6 | loss of ammonia |
| C/C=C(\C=N)OC.O | 51.8 ± 0.6 | 10.7 ± 0.6 | loss of water |

**C#CCC/C(=N\C[N+](=O)[O-])OC**

| product | barrier (kcal/mol) | reaction energy (kcal/mol) | kind |
|---|---|---|---|
| C#CCCC(N=C)(OC)ON=O | 33.5 ± 0.8 | 9.5 ± 0.8 | [2,3] sigmatropic shift |
| C#CCC/C(=N\CON=O)OC | 55.5 ± 0.8 | 0.8 ± 0.8 | [1,2] shift of a group |
| C#CCC/C(=N\C=[N+](/[O-])O)OC | 66.5 ± 0.8 | 7.8 ± 0.8 | [1,3] hydrogen shift |